Computed reactions and their energies (gas phase, electronic energies; products apart; ±0.6 kcal/mol)

C=C(N)SCC(C)C

| product | reaction energy (kcal/mol) |
|---|---|
| C=C(C)C.CC(N)=S | 5.0 |
| CC(=N)SCC(C)C | -8.1 |
| C=C=N.CC(C)CS | 29.0 |
| CC(C)CCC(N)=S | -16.5 |
| C#CN.CC(C)CS | 43.1 |
| C=C(N)SC(C)CC | 0.2 |